Easiest reactions found, calculated (gas phase, no zero-point energy; reactants and products apart; closed-shell steps only)

Reactions of CCC(=C/C#N)/C=N/C
* C=N/C=C(\C=C=N)CC, ΔE 1.04 ± 0.03 eV, activation energy 2.41 ± 0.03 eV
* C/C=C(\C=N\C)CC#N, ΔE 0.02 ± 0.03 eV, activation energy 3.39 ± 0.03 eV
* CCC(=C=C=N)/C=N/C, ΔE 1.59 ± 0.03 eV, activation energy 4.62 ± 0.03 eV

Reactions of C=C1NC1NC.CSC1=CC1O
* CN[C@@H]1N=C1C[C@@H]1[C@@H](O)[C@H]1SC, ΔE -2.04 ± 0.04 eV, activation energy 0.99 ± 0.04 eV

Reactions of C#CCC(S)CC
* C=C=C.CCC=S, ΔE 0.99 ± 0.02 eV, activation energy 1.92 ± 0.02 eV
* C=C1CC(CC)S1, ΔE -0.77 ± 0.02 eV, activation energy 2.45 ± 0.09 eV
* C#C/C=C/CC.S, ΔE 0.82 ± 0.02 eV, activation energy 2.96 ± 0.02 eV
* C#CCC=S.CC, ΔE 1.07 ± 0.02 eV, activation energy 3.54 ± 0.02 eV
* C#CC(CC)CS, ΔE 0.03 ± 0.02 eV, activation energy 4.14 ± 0.02 eV

Reactions of C=CC(=O)SO.CC(F)C(Cl)Cl
* CC(F)C(Cl)(Cl)C/C=C(\O)SO, ΔE -0.24 ± 0.04 eV, activation energy 2.52 ± 0.04 eV
* C[C@@H](C(Cl)Cl)[C@H](CF)C(=O)SO, ΔE -0.88 ± 0.04 eV, activation energy 3.15 ± 0.04 eV
* CC(F)C(Cl)(Cl)CCC(=O)SO, ΔE -1.16 ± 0.04 eV, activation energy 3.22 ± 0.04 eV
* C[C@H](C(=O)SO)C(Cl)(Cl)[C@@H](C)F, ΔE -1.01 ± 0.04 eV, activation energy 3.64 ± 0.04 eV

Reactions of NOC1(N)CO1.OC1=[C-][O+]=C=C1P
* N[O+](c1o[c-]c(P)c1O)C1(N)CO1, ΔE -0.69 ± 0.10 eV, activation energy 0.05 ± 0.10 eV

Reactions of B[C@@H]1C[C@@]1(CC)OCS
* B[C@@H]1C[C@]1(O)CC.C=S, ΔE 0.76 ± 0.03 eV, activation energy 1.72 ± 0.03 eV
* B=CC(C)(CC)OCS, ΔE 0.62 ± 0.03 eV, activation energy 2.28 ± 0.03 eV

Reactions of C/C=N\Cl.C1COC23O[S+]2[C-]3O1
* C/C=N/[C@@]12OCCO[C@]1(Cl)OS2, ΔE -2.66 ± 0.04 eV, activation energy 1.16 ± 0.04 eV
* C=CN(Cl)[C@@]12OCCO[C@@H]1SO2, ΔE -1.31 ± 0.04 eV, activation energy 1.36 ± 0.04 eV

Reactions of C/C(=N\CNN)C(C)(Cl)N=N
* C=C([N-]C[NH2+]N)C(C)(Cl)N=N, ΔE 1.70 ± 0.03 eV, activation energy 2.10 ± 0.03 eV